Loss of ammonia: 6 computed examples (gas phase, electronic energies; products apart; closed-shell steps only; machine-learned potential, ±0.7 kcal/mol)

barrier, reaction energy in kcal/mol
CC1=CC[C@@H](O)[C@@H]1N → CC1=CCC(O)=C1.N: 72, 9
NCCC/N=C(\CO)CBr → C=CC/N=C(\CO)CBr.N: 70, 15
NC#CS/C(N)=C/CN → C=CC(=N)SC#CN.N: 31, 13
CCC1=C(NC)C(N)(N)CC1 → CCC1=C(NC)C(=N)CC1.N: 62, 5
CC(CO)CC(C)(N)N → CC(=N)CC(C)CO.N: 56, 9
CCC1=C(NC)C(N)(N)CC1 → CCC1=C(NC)C(N)=CC1.N: 73, 12